Calculated barriers (gas phase, electronic energies; relative to separate molecules; closed-shell steps only; ±2 kJ/mol)

Start: N=C(N)CSCF

| product | barrier (kJ/mol) |
|---|---|
| [NH-]/C([NH3+])=C\SCF | 298 |
| [NH-]/C([NH3+])=C/SCF | 315 |
| N/C(CS)=N\CF | 338 |
| C=S.N=C(N)CF | 354 |
| CSCF.N=C=N | 403 |

---

Start: C#C[C@H]1C[C@H]1C.N=C1NC1(N)Br

| product | barrier (kJ/mol) |
|---|---|
| C=C([C@H]1C[C@H]1C)N1C(=N)[C@]1(N)Br | 187 |

---

Start: CCC1=CNCC1=O

| product | barrier (kJ/mol) |
|---|---|
| CCC1C=[NH+]C=C1[O-] | 239 |
| CCc1c[nH]cc1O | 286 |
| CCC(=C=O)/C=N\C | 402 |
| CCC1=CN2CC12O | 438 |
| CCC1=C(O)CN=C1 | 453 |

---

Start: C=C/N=C\Cl.N=C=C1NN1

| product | barrier (kJ/mol) |
|---|---|
| C=C[N-]C(Cl)C(=N)C1=[NH+]N1 | 81 |